Computed reactant, transition state and product (electronic energies, gas phase; ±1.9 kJ/mol)

N[C@]1(Br)SC[C@H](S)C1=O → Br.N=C1SCC(S)C1=O (loss of hydrogen bromide)

Start (Å)
N -0.13 1.05 -2.25
C 0.31 0.34 -1.14
Br 2.37 0.59 -0.80
S -0.08 -1.39 -1.12
C 0.29 -1.46 0.66
C -0.20 -0.15 1.27
S -1.91 -0.21 1.88
C -0.19 0.91 0.17
O -0.57 2.04 0.28
H 0.33 0.81 -3.11
H -0.13 2.04 -2.07
H 1.37 -1.57 0.79
H -0.22 -2.33 1.07
H 0.46 0.19 2.08
H -1.66 -1.14 2.82

Saddle point (Å), 82 kJ/mol above the start
N 0.07 1.09 -2.16
C -0.13 0.34 -1.11
Br 2.92 -0.11 -1.63
S -0.01 -1.32 -1.07
C 0.27 -1.34 0.73
C -0.38 -0.09 1.32
S -2.11 -0.32 1.82
C -0.39 0.97 0.23
O -0.57 2.15 0.35
H 0.74 0.73 -2.84
H 0.05 2.09 -1.99
H 1.36 -1.30 0.83
H -0.13 -2.26 1.13
H 0.19 0.30 2.16
H -1.84 -1.20 2.79

Product (Å), 36 kJ/mol from the start
N 0.43 1.19 -1.84
C 0.28 0.48 -0.79
Br 1.63 -0.53 -4.34
S 0.56 -1.22 -0.67
C 0.37 -1.24 1.14
C -0.47 -0.03 1.55
S -2.27 -0.32 1.44
C -0.20 1.06 0.53
O -0.35 2.24 0.69
H 1.09 0.35 -3.31
H 0.18 2.16 -1.64
H 1.36 -1.18 1.60
H -0.10 -2.18 1.42
H -0.21 0.33 2.54
H -2.26 -1.40 2.22

Changing bonds at start, saddle and product (Å; atoms numbered as listed): N1–H10 1.01, 1.02, 1.81; C2–Br3 2.11, 3.12, 3.93; Br3–H10 3.09, 2.64, 1.45


COC(=O)CC(CC=O)OC → C=C(CC(=O)OC)OC.C=O (loss of formaldehyde)

Start (Å)
C 0.43 -1.05 -0.65
C 0.57 0.01 0.42
C 1.64 -0.38 1.44
C 1.16 -1.50 2.32
O 1.64 -2.60 2.35
C -0.62 -0.70 -1.67
O -0.49 -0.77 -2.86
O -1.77 -0.30 -1.08
C -2.81 0.05 -2.00
O 0.91 1.21 -0.25
C 0.57 2.37 0.48
H 1.37 -1.18 -1.18
H 0.15 -2.01 -0.19
H -0.39 0.14 0.93
H 1.85 0.48 2.08
H 2.56 -0.68 0.94
H 0.29 -1.25 2.96
H -2.49 0.89 -2.61
H -3.66 0.33 -1.38
H -3.05 -0.79 -2.64
H 1.13 2.45 1.41
H 0.82 3.22 -0.15
H -0.50 2.38 0.71

Saddle point (Å), 278 kJ/mol above the start
C 0.71 -0.96 -0.75
C 0.85 0.11 0.26
C 1.62 -0.19 1.46
C 0.35 -0.98 1.99
O 0.35 -2.25 1.84
C -0.35 -0.70 -1.79
O -0.15 -0.62 -2.97
O -1.56 -0.58 -1.22
C -2.63 -0.33 -2.14
O 0.47 1.32 -0.14
C 0.56 2.41 0.78
H 1.66 -1.11 -1.26
H 0.49 -1.88 -0.17
H -0.46 -0.43 1.25
H 1.90 0.67 2.07
H 2.45 -0.88 1.31
H 0.02 -0.51 2.93
H -2.44 0.59 -2.68
H -3.52 -0.25 -1.53
H -2.71 -1.15 -2.85
H 1.60 2.60 1.05
H 0.15 3.26 0.26
H -0.03 2.19 1.67

Product (Å), 86 kJ/mol from the start
C 0.95 -0.83 -0.89
C 1.28 0.38 -0.07
C 1.67 0.33 1.21
C -0.95 -1.79 2.11
O -0.05 -2.56 1.91
C -0.42 -0.75 -1.52
O -0.65 -0.90 -2.69
O -1.37 -0.50 -0.60
C -2.70 -0.40 -1.14
O 1.16 1.50 -0.83
C 1.44 2.73 -0.18
H 1.66 -0.94 -1.70
H 0.99 -1.71 -0.25
H -0.81 -0.70 2.06
H 1.93 1.21 1.78
H 1.70 -0.63 1.70
H -1.97 -2.15 2.34
H -2.76 0.44 -1.83
H -3.35 -0.25 -0.29
H -2.96 -1.31 -1.68
H 2.48 2.76 0.16
H 1.27 3.51 -0.91
H 0.78 2.87 0.68

Bond lengths, start to saddle to product (Å; atoms in order): C2–H14 1.10, 1.73, 3.17; C3–C4 1.50, 1.60, 3.48; C4–H14 2.65, 1.23, 1.10


CC(Cl)CC=O → C=CC.Cl.[C-]#[O+]

Start (Å)
C -0.94 -1.20 -0.15
C 0.20 -0.45 -0.80
C 1.00 0.41 0.18
C 0.14 1.41 0.92
O -0.05 1.37 2.11
Cl -0.45 0.59 -2.12
H -1.65 -0.51 0.31
H -1.47 -1.81 -0.88
H -0.55 -1.85 0.63
H 0.87 -1.14 -1.30
H 1.46 -0.25 0.92
H 1.77 0.94 -0.36
H -0.32 2.20 0.30

Saddle point (Å), 220 kJ/mol above the start
C -0.66 -1.58 -0.27
C 0.42 -0.58 -0.43
C 0.91 0.18 0.63
C 0.07 1.88 0.60
O 0.22 2.56 1.51
Cl -1.12 1.08 -1.89
H -1.25 -1.40 0.62
H -1.31 -1.60 -1.14
H -0.20 -2.57 -0.17
H 0.93 -0.54 -1.38
H 0.60 -0.10 1.63
H 1.91 0.57 0.54
H -0.49 1.80 -0.47

Product (Å), 61 kJ/mol from the start
C -0.55 -1.68 -0.13
C 0.68 -0.84 -0.21
C 1.23 -0.21 0.83
C -0.40 2.74 0.59
O -0.03 3.17 1.57
Cl -1.39 1.21 -2.50
H -0.94 -1.72 0.89
H -1.32 -1.30 -0.79
H -0.33 -2.70 -0.45
H 1.14 -0.73 -1.18
H 0.80 -0.28 1.82
H 2.12 0.40 0.72
H -0.98 1.66 -1.37

Changing bonds at start, saddle and product (Å; atoms numbered as listed): C2–Cl6 1.80, 2.69, 3.71; C3–C4 1.51, 1.90, 3.37; C4–H13 1.10, 1.21, 2.32; Cl6–H13 2.91, 1.71, 1.28